C=NC with 16 partners: lowest calculated barriers found (gas phase, no zero-point energy; reactants and products apart; closed-shell steps only; from a machine-learned potential)

| partner | products | barrier (kcal/mol) | reaction energy (kcal/mol) |
|---|---|---|---|
| formaldehyde oxide | CN1COOC1 | -4.5 ± 0.4 | -58.4 ± 0.4 |
| hydrazoic acid | CNCN=[N+]=[N-] | 9.1 ± 0.5 | -16.6 ± 0.4 |
| formonitrile oxide | CN1C=NOC1 | 11.7 ± 0.4 | -41.4 ± 0.4 |
| vinyl alcohol | CNCCC=O | 13.4 ± 0.4 | -28.5 ± 0.4 |
| phenol | CNCC1C=CC=CC1=O | 16.3 ± 0.7 | -1.7 ± 0.7 |
| nitric acid | C=[NH+][CH2-].O=[N+]([O-])O | 21.1 ± 0.5 | 31.5 ± 0.5 |
| methyl azide | CN1CN(C)N=N1 | 21.8 ± 0.5 | -15.8 ± 0.5 |
| isoprene | CC1=CCN(C)CC1 | 26.6 ± 0.6 | -34.8 ± 0.6 |
| pyrrole | CNCC1C=CC=N1 | 28.7 ± 0.6 | -6.4 ± 0.6 |
| imidazole | CN1C[C@H]2N=C[C@@H]1N2 | 30.1 ± 0.6 | 4.9 ± 0.6 |
| 1-methoxybutadiene | COC1C=CCCN1C | 30.6 ± 0.7 | -35.1 ± 0.6 |
| hydrogen peroxide | CNCOO | 31.8 ± 0.4 | -18.8 ± 0.3 |
| hydroxylamine | CNCON | 37.8 ± 0.3 | -17.2 ± 0.3 |
| dimethylamine | CNCN(C)C | 39.8 ± 0.5 | -17.7 ± 0.4 |
| hydrazine | CNCNN | 43.7 ± 0.4 | -17.7 ± 0.4 |
| silane | CNC[SiH3] | 46.6 ± 0.3 | -22.6 ± 0.3 |